Isomers, calculated energies in eV (gas phase, electronic energies; best shapes found; machine-learned potential, ±0.02 eV)

| isomer | energy |
|---|---|
| CC/C(C)=C(\Cl)CC | 0.00 |
| CCC(Cl)C1(C)CC1 | 0.27 |
| CCC(C)C1(Cl)CC1 | 0.38 |